Lowest calculated barriers found (gas phase, no zero-point energy; products apart; ±1.8 kJ/mol)

reaction, barrier, reaction energy (kJ/mol)
C=C(N)OCS>>C=S.CC(N)=O,94,-31
C=C(N)OCS>>C=C(N)O.C=S,190,69
C=C(N)OCS>>CC(=N)OCS,251,-62